Easiest reactions found, calculated (gas phase, no zero-point energy; products apart)

# N=C=C1C[SiH](N)CON1
  N=CC(=N)C[SiH](N)C=O   barrier 1.11 ± 0.03 eV, ΔE -2.16 ± 0.03 eV
  N=C(C#[NH+])C[SiH](N)C[O-]   barrier 1.17 ± 0.09 eV, ΔE +0.80 ± 0.09 eV
  N[Si@H]1CON[C@@]2(C=N2)C1   barrier 2.78 ± 0.03 eV, ΔE +0.39 ± 0.03 eV


# C=CO/C(=N\C)C(O)C=O
  C=CO.O=CC=O.[C-]#[N+]C   barrier 2.31 ± 0.03 eV, ΔE +1.73 ± 0.03 eV
  C=C.C=NC(=O)C(O)C=O   barrier 2.95 ± 0.03 eV, ΔE +0.42 ± 0.03 eV
  C=CO/C(C=O)=N\C.[C-]#[O+].[H][H]   barrier 3.12 ± 0.03 eV, ΔE +1.36 ± 0.03 eV